Lowest calculated barriers found (gas phase, no zero-point energy; relative to separate molecules; closed-shell steps only)

Reactions of C=CC=C.CC(Br)[Si](C)(C)C

| product | barrier (kcal/mol) | reaction energy (kcal/mol) | kind |
|---|---|---|---|
| C/C=C\CC[Si](C)(C)C(C)Br | 55.1 ± 2.1 | -18.6 ± 0.8 | addition |
| C=CCCC(C)(Br)[Si](C)(C)C | 82.1 ± 0.9 | -20.9 ± 0.8 | addition |


Reactions of C=CC=C.CC(Br)c1cccs1

| product | barrier (kcal/mol) | reaction energy (kcal/mol) | kind |
|---|---|---|---|
| C[C@@H](Br)C1=C[C@@H]2CC=CC[C@@H]2S1 | 29.4 ± 0.9 | -22.7 ± 0.8 | [4+2] cycloaddition |
| C=C[C@@H]1C[C@@]2([C@@H](C)Br)C=C[C@@H]1S2 | 32.0 ± 0.8 | -6.2 ± 0.8 | [4+2] cycloaddition |
| C=C[C@@H]1C[C@@H](Br)[C@@H]2SC=C[C@H]2C1 | 92.8 ± 2.2 | -18.3 ± 0.8 |  |


Reactions of C=C/C=C/OC.CC(Br)CCO

| product | barrier (kcal/mol) | reaction energy (kcal/mol) | kind |
|---|---|---|---|
| C/C=C\[C@@H](OC)[C@@](C)(Br)CCO | 53.5 ± 2.2 | -16.7 ± 0.8 | addition |


Reactions of C=C/C=C/OC.CC(Br)CCl

| product | barrier (kcal/mol) | reaction energy (kcal/mol) | kind |
|---|---|---|---|
| C/C=C\[C@@H](OC)[C@H](Cl)[C@@H](C)Br | 51.5 ± 0.8 | -17.0 ± 0.8 | addition |
| CO/C=C/CCC(C)(Br)CCl | 83.3 ± 0.8 | -21.5 ± 0.8 | addition |
| CO/C=C/CC[C@@H](Cl)[C@H](C)Br | 86.4 ± 0.9 | -19.7 ± 0.8 | addition |
| C=CC[C@@H](C[C@@H](Br)CCl)OC | 90.2 ± 0.8 | -17.2 ± 0.8 | addition |


Reactions of C=C/C=C/OC.C=CC(C)Br

| product | barrier (kcal/mol) | reaction energy (kcal/mol) | kind |
|---|---|---|---|
| CO[C@@H]1C=CC[C@@H]([C@H](C)Br)C1 | 27.5 ± 0.8 | -40.3 ± 0.8 | [4+2] cycloaddition |


Reactions of BrCCBr.C=C/C=C/OC

| product | barrier (kcal/mol) | reaction energy (kcal/mol) | kind |
|---|---|---|---|
| COC(Br)/C=C\CCCBr | 44.7 ± 0.8 | -20.6 ± 0.7 |  |
| COC/C=C\CC(Br)CBr | 59.0 ± 2.1 | -14.7 ± 0.7 | addition |


Reactions of C=C/C=C\OC.CC#CC(C)Br

| product | barrier (kcal/mol) | reaction energy (kcal/mol) | kind |
|---|---|---|---|
| CO[C@@H]1C=CCC(C)=C1[C@@H](C)Br | 27.3 ± 0.9 | -53.6 ± 0.8 | [4+2] cycloaddition |
| C=C=C([C@H](C)Br)[C@@H](C=C)COC | 41.6 ± 0.8 | -18.4 ± 0.8 | addition |


Reactions of C#CCCBr.C=CC(=C)OC

| product | barrier (kcal/mol) | reaction energy (kcal/mol) | kind |
|---|---|---|---|
| COC1=CCC(CCBr)=CC1 | 27.8 ± 0.8 | -59.4 ± 0.8 | [4+2] cycloaddition |
| C=C(OC)C(C)C=C=CCBr | 32.7 ± 0.8 | -25.0 ± 0.8 | addition |